Addition, calculated (gas phase, no zero-point energy; relative to separate molecules; closed-shell steps only; machine-learned potential, ±3 kJ/mol)

(barrier, reaction energy; kJ/mol)
NCC(F)[SiH3].S=C1CC=CS1>>NC[C@H](F)[SiH2]S[C@@H]1CC=CS1  113  -141
C=CC(=S)C=N.CO/N=C(/C)F>>CO/N=C(\F)CC/C=C(\S)C=N  188  -97
N[SiH2]Cl.Nc1ccccc1>>NC1=CC=CC(N[SiH2]Cl)C1  287  +65
Cl[SiH2]C1CC1.c1ccncc1>>Cl[SiH2][C@H]1C[C@H]1N1C=CCC=C1  354  +46